Loss of ammonia, calculated reaction energy and barrier (gas phase, electronic energies; products apart; closed-shell steps only)

reaction energy, barrier in eV
- CC/C(O)=C(\C)CN → C=C(C)C(=O)CC.N: 0.18 ± 0.02, 1.28 ± 0.02
- CC1(N)N=CCOC1=O → Cc1nccoc1=O.N: 0.21 ± 0.03, 1.68 ± 0.03
- C[C@@H](O)[C@@H](N)[C@H](N)O → C[C@@H](O)[C@@H](N)C=O.N: 0.66 ± 0.02, 2.06 ± 0.02
- NC(CBr)(CBr)NO → N.ON=C(CBr)CBr: 0.27 ± 0.02, 2.48 ± 0.02
- CC/C(CN)=C(\C)C(C)C → C=C(CC)C(C)=C(C)C.N: 0.48 ± 0.03, 2.68 ± 0.03
- CS/N=C(\C)C(C)CN → C=C(C)/C(C)=N/SC.N: 0.48 ± 0.03, 2.77 ± 0.03
- N/N=C/C1=C(O)SOC1 → N.N#CC1=C(O)SOC1: -0.50 ± 0.03, 2.82 ± 0.03
- CC(CCN(C)N)NN → CC(=N)CCN(C)N.N: -0.69 ± 0.03, 3.03 ± 0.09
- CC1=C(Br)CCC1N → CC1=C(Br)CC=C1.N: 0.55 ± 0.02, 3.06 ± 0.02
- NC1(N)ONCC1O → N.NC1=C(O)CNO1: 1.06 ± 0.02, 3.08 ± 0.03
- CCC(N)(C#N)CF → CC/C(C#N)=C\F.N: 0.62 ± 0.02, 3.30 ± 0.02
- C=C(C)C(N)(S)CC → C=C(C)/C(S)=C\C.N: 0.60 ± 0.02, 3.58 ± 0.02